Calculated relative energies of isomers, kcal/mol (gas phase, no zero-point energy; best shapes found; ±0.6 kcal/mol)

isomer,energy
COCC(CO)COC(C)=O,0
CO[C@H]1O[C@H](C)OC[C@@H]1CO,8
C=C(O)OCC(CO)COC,25

isomer,energy
CC(=O)CCCO,0
CC(O)CCC=O,4
O=CCCCCO,9
OC/C=C/CCO,20
OC/C=C\CCO,20
OCCCC1CO1,28

isomer,energy
CC(=O)NCC(S)CO,0
CC(=O)SC(CN)CO,9
C/C(O)=N\CC(S)CO,13
C=C(O)NCC(S)CO,26

isomer,energy
CS(=O)(=O)CCCO,0
CS1(=O)(O)CCCO1,44
C=S(=O)(O)CCCO,47
CS(=O)(O)=CCCO,49
CS1(=O)(O)CCC1O,58

isomer,energy
CC1=CCC([SiH3])CO1,0
C/C=C1\CC([SiH3])CO1,5
CC#CCC([SiH3])CO,29

isomer,energy
CC1=C(Cl)PCCC1=O,0
COC1=CC(Cl)=PCC1,23
COC1=C=C(Cl)PCC1,53
C=C(OC)C1=P(C)=C1Cl,55
COC1CCP2C(Cl)=C12,58

isomer,energy
CO/C=C1\N=CC(C)=CN1,0
CO[C]C1=NC=C(C)CN1,37
CO[C]C1N=CC(C)=CN1,44